Isomers by computed energy, kcal/mol (electronic energies, gas phase; best shapes found; machine-learned potential, ±0.8 kcal/mol)

isomer,energy
CC(=O)/C(C)=C(/C=N)C(C)Cl,0.0
C/C(O)=C(C)/C(C=N)=C(/C)Cl,5.4
CC(=O)[C@]1(C)/C(=C(/C)Cl)[C@@H]1N,15.7